Calculated relative energies of isomers, kcal/mol (electronic energies, gas phase; best shapes found; ±0.6 kcal/mol)

| isomer | energy |
|---|---|
| C[C@H]1NCC[C@](C)(CF)[C@@H]1S | 0 |
| CC[C@]1(S)NCC[C@@]1(C)CF | 4 |
| C[C@H]1S[C@@H]1[C@@](C)(CF)CCN | 11 |
| C/C=C(\S)C(C)(CF)CCN | 17 |

---

| isomer | energy |
|---|---|
| C#CC1(C)C=C(Br)CC1 | 0 |
| CCC#CC(C)=C=CBr | 25 |
| C=C1C(C)=C1/C(Br)=C/C | 26 |
| C#CC(C)=C=C(Br)CC | 26 |

---

| isomer | energy |
|---|---|
| NC(=O)C1=NCNC1 | 0 |
| C=N/C(=C\N)C(N)=O | 10 |
| C/N=C(\C=N)C(N)=O | 14 |
| C=N/C(C=N)=C(/N)O | 19 |
| C/N=C(\C=N)C(=N)O | 28 |

---

| isomer | energy |
|---|---|
| CC(CN)CSCO | 0 |
| CSCOC(C)CN | 8 |
| CCSOC(C)CN | 13 |

---

| isomer | energy |
|---|---|
| COCC(CCl)C(=S)Cl | 0 |
| COCC(C)(Cl)C(=S)Cl | 1 |
| COCC(Cl)(Cl)C(C)=S | 7 |

---

| isomer | energy |
|---|---|
| CNC(N)=C(O)O | 0 |
| C[NH2+]/C(N)=C(\[O-])O | 8 |
| C[NH2+]C([NH-])=C(O)O | 45 |

---

| isomer | energy |
|---|---|
| C/C=C(\CC)C(C)=N | 0 |
| C/C=C\CCC(C)=N | 5 |
| C=C(N)/C(=C/C)CC | 5 |
| C/C=C1\CCC1(C)N | 13 |

---

| isomer | energy |
|---|---|
| N/C=C(/S)CCl | 0 |
| N[C@H]1S[C@H]1CCl | 1 |
| NCC1(Cl)CS1 | 4 |
| NCC(=S)CCl | 5 |
| NC/C(S)=C\Cl | 6 |
| SC1(CCl)CN1 | 15 |

---

| isomer | energy |
|---|---|
| CPc1c[nH]c(=O)[nH]1 | 0 |
| CPc1cnc(O)[nH]1 | 9 |
| C/P=C1/CN=C(O)N1 | 20 |
| CP/C(N)=C/N=C=O | 21 |
| CPC1C=NC(O)=N1 | 22 |
| CPC1=NC(O)N=C1 | 34 |
| CPc1cnc([OH2+])[n-]1 | 72 |

---

| isomer | energy |
|---|---|
| C=CC(F)S/N=C\C | 0 |
| CC(C=S)/N=C\CF | 0 |
| C=CN1S[C@H](F)[C@H]1C | 9 |
| C=C/N=S1/C(C)C1F | 37 |